Loss of acetylene, calculated barrier and reaction energy (gas phase, electronic energies; products apart; closed-shell steps only; from a machine-learned potential)

(barrier, reaction energy; eV)
C=COC(=C)SC=N>>C#C.CC(=O)SC=N  2.59 ± 0.02  0.48 ± 0.02
C#CN=C=C(CPC)OC>>C#C.CO/C(C#N)=C\PC  2.62 ± 0.03  -0.65 ± 0.03
C=CC(C)(N)C#CO>>C#C.CC(N)=C=CO  2.75 ± 0.02  1.10 ± 0.03
C=CC(C)C=C1CC1>>C#C.C/C=C\C1CC1  2.91 ± 0.01  1.20 ± 0.01
C#C[C@@H](C=C)[C@](C)(S)OC>>C#C.C=C=CC(C)(S)OC  2.98 ± 0.03  1.64 ± 0.03
C=CC(N=C)OCO>>C#C.C/N=C\OCO  3.05 ± 0.03  1.36 ± 0.02
C=CC(CCN)C(=C)F>>C#C.C/C(F)=C/CCN  3.08 ± 0.03  1.57 ± 0.03
C=CP(C#N)SSC>>C#C.CSSP=C=N  3.26 ± 0.02  2.59 ± 0.03
C=CC1C=C(C)OC(=N)O1>>C#C.CC1C=COC(=N)O1  3.38 ± 0.03  1.82 ± 0.03